Hydrogen shift, calculated (electronic energies, gas phase; closed-shell steps only; machine-learned potential)

barrier in eV
- C=NC1(C)SCCB1C → C=NC1(C)[SH+]CC=[B-]1C: 2.46 ± 0.03
- CC1=C(Cl)NCO1 → CC1OC=[NH+][C-]1Cl: 2.85 ± 0.02
- CC1OCC=CC1=S → CC1=[O+]CCC=C1[S-]: 3.07 ± 0.09
- C[C@@H]1CN[C@@H](F)[C@@H](O)N1 → C[C@@H]1CN[C-](F)[C@@H](O)[NH2+]1: 3.23 ± 0.03
- NCC1CCNC1 → NCC1[CH-]C[NH2+]C1: 3.32 ± 0.02
- C[C@@H]1CN[C@@H](F)[C@@H](O)N1 → C[C@@H]1[CH-]N[C@@H](F)[C@@H](O)[NH2+]1: 3.69 ± 0.03